[2+2] cycloaddition, calculated barrier and reaction energy (gas phase, no zero-point energy; relative to separate molecules; from a machine-learned potential, ±4 kJ/mol)

(barrier, reaction energy; kJ/mol)
CSC1=CCN1.C[C@H]1C(=S)[C@@H]1Br → CS[C@@]12NC[C@@H]1[C@@]1(S2)[C@H](C)[C@H]1Br: 4, -179
C=CN(C)CO.S=CCl → CN(CO)[C@H]1C[C@H](Cl)S1: 29, -100
CS/C(Cl)=C\O.NC(N)=C(F)Cl → CS[C@]1(Cl)[C@H](O)[C@](F)(Cl)C1(N)N: 96, -93
C#COSC.CN1CC=C1F → CSOC1=C[C@H]2CN(C)[C@@]12F: 120, -218
CC#CC#CBr.CC(=O)/C=C/S → CC#CC1=C(Br)[C@H](S)[C@H]1C(C)=O: 126, -158